Calculated reactions and barriers (electronic energies, gas phase; relative to separate molecules; products apart, ions in contact; machine-learned potential, ±0.5 kcal/mol)

reactant: C/[C:1](N)=C(\O)[SH:2].CSS[C:3](C)=[S:4]
product: CSS[C@@H:3](C)[S:4][C@@:1](C)(N)C(O)=[S:2]
bonds: broken S2–H5; formed C1–S4, H5–C3
reaction energy: -27 kcal/mol
barrier: 10 kcal/mol

reactant: CSS[C:3](C)=[S:4].N/C([CH3:1])=[C:2](/O)S
product: CSS[C@H:3](C)[S:4][C@@:2](O)(S)C(N)=[CH2:1]
bonds: broken C1–H5; formed C2–S4, H5–C3
reaction energy: -12 kcal/mol
barrier: 24 kcal/mol

---

reactant: NOC(CP)=[NH:1].S[CH:3]([SH:2])[Br:4]
product: NOC(CP)=[NH2+:1].S[CH:3]=[S:2].[Br-:4]
bonds: broken S2–H5, C3–Br4; formed N1–H5
reaction energy: -10 kcal/mol
barrier: 19 kcal/mol

---

reactant: BrCC[CH:1]1[NH:2][CH2:3][O:4]1
product: BrCC[CH:1]=[NH:2].[CH2:3]=[O:4]
bonds: broken C1–O4, N2–C3
reaction energy: 3 kcal/mol
barrier: 39 kcal/mol

reactant: BrCC[CH:1]1[NH:2][CH2:3][O:4]1
product: BrCC[CH:1]=[O:4].[NH:2]=[CH2:3]
bonds: broken C1–N2, C3–O4
reaction energy: 2 kcal/mol
barrier: 41 kcal/mol

reactant: C1NC([CH2:3][CH2:2][Br:1])O1
product: C1NC([CH:3]=[CH2:2])O1.[BrH:1]
bonds: broken Br1–C2, C3–H4; formed Br1–H4
reaction energy: 23 kcal/mol
barrier: 62 kcal/mol

---

reactant: O=C(/C=[O+:2]\[CH3:1])[OH:3]
product: O=C(C=[O:2])[OH+:3][CH3:1]
bonds: broken C1–O2; formed C1–O3
reaction energy: 6 kcal/mol
barrier: 42 kcal/mol